Easiest reactions found, calculated (gas phase, electronic energies; products apart; machine-learned potential)

Reactions of CC(=O)CC(=O)C1CC1

| product | barrier (kcal/mol) | reaction energy (kcal/mol) |
|---|---|---|
| C=C(O)C1CC1.C=C=O | 54.8 ± 0.4 | 40.2 ± 0.4 |
| C/C(O)=C\C(=O)C1CC1 | 58.8 ± 0.4 | 6.1 ± 0.4 |
| C/C(O)=C/C(=O)C1CC1 | 60.0 ± 0.4 | -4.6 ± 0.4 |
| CC(=O)/C=C(\O)C1CC1 | 61.0 ± 0.4 | -1.2 ± 0.4 |
| C=CCC(=O)CC(C)=O | 62.1 ± 2.0 | -2.1 ± 0.4 |
| C/C=C/C(=O)CC(C)=O | 62.1 ± 2.0 | -7.2 ± 0.4 |
| C=C(C)O.O=C=C1CC1 | 67.3 ± 0.4 | 51.3 ± 0.4 |
| C=C(O)CC(=O)C1CC1 | 70.0 ± 0.4 | 9.8 ± 0.4 |
| CC1(O)CC(=C2CC2)O1 | 72.8 ± 0.4 | 36.9 ± 0.4 |
| CC(=O)CC(O)=C1CC1 | 75.6 ± 0.4 | 22.7 ± 0.4 |

Reactions of CC/N=C(\C)NCN

| product | barrier (kcal/mol) | reaction energy (kcal/mol) |
|---|---|---|
| CCN/C(C)=N/CN | 45.7 ± 0.6 | 1.1 ± 0.6 |
| CCN/C(C)=N\CN | 49.6 ± 0.6 | 1.5 ± 0.6 |
| C=N.CC/N=C(\C)N | 70.6 ± 0.6 | 20.9 ± 0.6 |
| C.C=NC(=C)NCN | 81.9 ± 0.6 | 29.1 ± 0.6 |
| C.CCN=C=NCN | 95.3 ± 0.6 | 21.6 ± 0.6 |

Reactions of CCCCN(C)CO

| product | barrier (kcal/mol) | reaction energy (kcal/mol) |
|---|---|---|
| C=O.CCCCNC | 38.1 ± 0.6 | 18.9 ± 0.6 |
| C=NCCCC.CO | 83.1 ± 2.1 | 19.8 ± 0.6 |